Calculated relative energies of isomers, kJ/mol (gas phase, electronic energies; best shapes found; ±2 kJ/mol)

C/C=C1\CC(=N)C=N1  0
C=CC1=NCC(=N)C1  9
C=C/C(CC#N)=N/C  39
C=CC1=N[C@H]2N[C@H]2C1  83
C=CC1=[NH+][CH-]C(=N)C1  104

CN(C)CN(C=O)CF  0
CN1CC(O)N(CF)C1  23
CN(C)CO/C=N/CF  71
CN(C)C/N=C/OCF  79
[CH2-][NH+](C)CN(C=O)CF  239

CC(=N)N[SiH3]  0
C/C(N)=N\[SiH3]  14
C=C([NH3+])[N-][SiH3]  206

N#CC(N)(O)OCF  0
N/N=C/C(=O)OCF  48
N=N/C=C(\O)OCF  143
N=N/C=C(/O)OCF  155
N[NH+]=C=C([O-])OCF  202
NN=C=C(O)OCF  248